Lowest calculated barriers found (gas phase, no zero-point energy; reactants and products apart; ±0.7 kcal/mol)

Start: C/C=N/C(=O)Br.C=CC#CCF
→ CC1CC=C=C(CF)N1C(=O)Br: Ea = 25.3 kcal/mol, energy change -18.9 kcal/mol  ([4+2] cycloaddition)
→ C=CN(CCC#CCF)C(=O)Br: Ea = 37.3 kcal/mol, energy change -22.7 kcal/mol  (addition)
→ C/C=N/C1(Br)CC=C=C(CF)O1: Ea = 39.5 kcal/mol, energy change 7.2 kcal/mol  ([4+2] cycloaddition)


Start: C/C=N\C(O)(F)SC
→ C/C=N\C(=O)SC.F: Ea = 26.6 kcal/mol, energy change -5.7 kcal/mol  (loss of hydrogen fluoride)
→ C=C/N=C(/O)F.CS: Ea = 42.0 kcal/mol, energy change 13.8 kcal/mol  (loss of methanethiol)
→ C=S.CC/N=C(/O)F: Ea = 42.6 kcal/mol, energy change 18.7 kcal/mol
→ C/C=N\C(=O)F.CS: Ea = 43.5 kcal/mol, energy change 0.9 kcal/mol  (loss of methanethiol)


Start: CCSCC#CN(O)C=O
→ C=C=CN(O)C=O.CC=S: Ea = 40.0 kcal/mol, energy change 15.0 kcal/mol
→ CCSC=C=C=NC=O.O: Ea = 66.3 kcal/mol, energy change -19.1 kcal/mol  (loss of water)
→ C=C.O=CN(O)C#CCS: Ea = 78.9 kcal/mol, energy change 26.9 kcal/mol  (loss of ethylene)


Start: O=C1N=C(F)B2CC2=N1
→ N#CC/B=C(/F)N=C=O: Ea = 9.4 kcal/mol, energy change -30.8 kcal/mol
→ C=C1B2C(F)=NC(=O)N21: Ea = 15.1 kcal/mol, energy change -28.9 kcal/mol  ([1,3] shift of a group)